Lowest calculated barriers found (gas phase, no zero-point energy; reactants and products apart; closed-shell steps only; machine-learned potential)

reaction, barrier, reaction energy (eV)
CCC#CC1=C(CCl)OC1C>>C/C=C(\C#CCC)C(=O)CCl  1.12 ± 0.03  -0.96 ± 0.03
CCC#CC1=C(CCl)OC1C>>C/C=C(/C#CCC)C(=O)CCl  1.37 ± 0.03  -0.83 ± 0.03
CCC#CC1=C(CCl)OC1C>>C=C1OC(C)C1=C=C(Cl)CC  2.07 ± 0.03  -0.04 ± 0.03
CCC#CC1=C(CCl)OC1C>>C=COC(=C=C=CCC)CCl  2.68 ± 0.03  0.46 ± 0.03
CCC#CC1=C(CCl)OC1C>>CCC#CC(=C=CCl)C(C)O  3.63 ± 0.03  0.32 ± 0.03
CC1(S)CC(=O)NS/C1=C\O>>C[C@@]1(S)CC(=N)O[C@@H](O)C1=S  1.77 ± 0.03  0.30 ± 0.03
CC1(S)CC(=O)NS/C1=C\O>>CC(S)(CC(N)=O)C(=S)C=O  1.85 ± 0.03  -0.02 ± 0.03
CC1(S)CC(=O)NS/C1=C\O>>CC1(S)CC(O)=NS/C1=C\O  1.95 ± 0.03  0.30 ± 0.03
CC1(S)CC(=O)NS/C1=C\O>>C[C@@]12CC(=O)NS[C@]1(CO)S2  2.18 ± 0.03  -0.01 ± 0.03
CC1(S)CC(=O)NS/C1=C\O>>C=C1NS/C(=C(/C)S)C(O)O1  2.59 ± 0.03  1.29 ± 0.03
CC1(S)CC(=O)NS/C1=C\O>>CC(=O)NS/C(=C\O)C(C)=S  3.30 ± 0.03  0.05 ± 0.03
CNOC(=O)NF>>C=N.O=C(O)NF  1.71 ± 0.02  -0.90 ± 0.02
CNOC(=O)NF>>CNO/C(O)=N\F  2.17 ± 0.02  0.56 ± 0.02
CNOC(=O)NF>>C[NH+](O)/C([O-])=N/F  2.33 ± 0.02  0.62 ± 0.02
CNOC(=O)NF>>NCOC(=O)NF  2.36 ± 0.02  -1.65 ± 0.02
C[C@@](O)(ON)[C@]1(C)O[C@H]1S>>C[C@@](O)(C=S)[C@](C)(O)ON  1.80 ± 0.03  -0.54 ± 0.03
C[C@@](O)(ON)[C@]1(C)O[C@H]1S>>CC(=O)[C@]1(C)O[C@H]1S.NO  2.13 ± 0.03  0.58 ± 0.03
C[C@@](O)(ON)[C@]1(C)O[C@H]1S>>C=C([C@@H](O)S)[C@](C)(O)ON  2.57 ± 0.03  -0.32 ± 0.03
C[C@@](O)(ON)[C@]1(C)O[C@H]1S>>C[C@H](C(=O)S)[C@](C)(O)ON  2.72 ± 0.09  -1.22 ± 0.03
C1=CCCNN=1.ClC1=CCC=C1>>ClC1=C[C@@H]2C[C@H]1[C@H]1CCNN=C21  0.13 ± 0.04  -2.98 ± 0.04
C1=CCCNN=1.ClC1=CCC=C1>>ClC1=C[C@@H]2C[C@H]1C1=NNCC[C@@H]12  0.21 ± 0.04  -2.99 ± 0.04
C1=CCCNN=1.ClC1=CCC=C1>>ClC1=CC(N2CCC=C=N2)CC1  1.63 ± 0.04  -0.78 ± 0.04
CCO/C(F)=C(/N)C(C)F>>CC[C@@](N)(C(=O)F)[C@@H](C)F  1.99 ± 0.09  -1.29 ± 0.03
CCO/C(F)=C(/N)C(C)F>>C=C/C(N)=C(/F)OCC.F  2.57 ± 0.03  0.56 ± 0.03
CCO/C(F)=C(/N)C(C)F>>CCO/C(F)=C(/[NH3+])[C-](C)F  3.50 ± 0.03  2.89 ± 0.03
COCC(C(C)=O)=C(C)C>>C=C(C(C)=O)C(C)C.C=O  2.03 ± 0.02  0.34 ± 0.02
COCC(C(C)=O)=C(C)C>>C=C(O)C(COC)=C(C)C  2.87 ± 0.02  0.53 ± 0.02
COCC(C(C)=O)=C(C)C>>COC=C=C(C)C.C[C]O  4.32 ± 0.02  3.83 ± 0.02
CC(F)C(O)=S.OCc1ncc[nH]1>>C[C@@H](F)[C@@](O)(S)OCc1ncc[nH]1  1.19 ± 0.04  -0.32 ± 0.04